Computed reactions and their energies (gas phase, electronic energies; products apart; closed-shell steps only; ±0.6 kcal/mol)

{
 "reactant": "C/C(O)=C(/F)C(C)(C)C",
 "reactions_kcal_mol": [
  {
   "product": "CC(=C=O)C(C)(C)C.F",
   "reaction_energy": 4.9,
   "type": "loss of hydrogen fluoride"
  },
  {
   "product": "C=C=C(F)C(C)(C)C.O",
   "reaction_energy": 28.5,
   "type": "loss of water"
  },
  {
   "product": "C.C=C(O)C(F)=C(C)C",
   "reaction_energy": 17.4,
   "type": "loss of methane"
  },
  {
   "product": "C.CC(C)(C)C(F)=C=O",
   "reaction_energy": 29.1,
   "type": "loss of methane"
  },
  {
   "product": "C/C(O)=C(/F)CC(C)C",
   "reaction_energy": -3.8
  }
 ]
}

{
 "reactant": "C=C(C)CC(=O)/N=C/C(C)C",
 "reactions_kcal_mol": [
  {
   "product": "C=C(C)/C=C([O-])/[NH+]=C/C(C)C",
   "reaction_energy": 22.6,
   "type": "[1,3] hydrogen shift"
  },
  {
   "product": "C=C(C)/C=C(O)\\N=C\\C(C)C",
   "reaction_energy": 11.2,
   "type": "[1,3] hydrogen shift"
  }
 ]
}

{
 "reactant": "COC(=O)c1ccc(SC)cc1",
 "reactions_kcal_mol": [
  {
   "product": "C=O.CSc1ccc([C]O)cc1",
   "reaction_energy": 89.6,
   "type": "loss of formaldehyde"
  }
 ]
}